[1,3] hydrogen shift, calculated barrier (electronic energies, gas phase; closed-shell steps only; machine-learned potential)

barrier in kcal/mol
COC#CC(O)(F)S>>C[O+]=C=CC(O)(F)[S-]  47.2 ± 0.7
C/C(O)=C(/Cl)NS>>CC(O)/C(Cl)=N/S  66.4 ± 0.5
CN/C(C)=C(/F)Cl>>C/N=C(\C)C(F)Cl  54.3 ± 0.5
O/C(CP)=N/OCCl>>O=C(CP)NOCCl  40.4 ± 0.6
CS(=O)C1CCC1S>>C[S+](O)[C-]1CCC1S  54.7 ± 0.6
C=C(S)NCC>>CCNC(C)=S  41.2 ± 0.4
CN(O)C[SiH]1CCC(=S)CO1>>C[NH+](O)C[Si-]1CCC(=S)CO1  58.6 ± 0.8
BC1OCC(=O)NC1=C>>BC1OCC(=O)N=C1C  68.4 ± 0.7
CC1=NCC=CO1>>C=C1NCC=CO1  68.1 ± 0.5
CS/C(O)=N\C(=C=S)C(=O)Br>>CSC(=O)NC(=C=S)C(=O)Br  32.0 ± 0.8
PNCC=S>>PN/C=C/S  56.5 ± 0.3
C=C(O)OC(=S)CO>>CC(=O)OC(=S)CO  57.6 ± 0.6
CC(=O)O[C@H]1CC[C@@H]1S>>C=C(O)O[C@H]1CC[C@@H]1S  75.4 ± 0.6
O=C[C@H]1CC[C@@H]1C(=O)O>>O=C(O)C1CC/C1=C\O  72.6 ± 0.4
O=C1C=N/C(=N\Cl)[C@H]2C[C@@H]12>>OC1=C2CC2/C(=N/Cl)N=C1  74.3 ± 0.7
N/C(F)=C1/C=CCCC1>>N=C(F)C1C=CCCC1  66.9 ± 0.7
CN(CNC=O)C(=N)N>>CN(C/N=C/O)C(=N)N  51.9 ± 0.7
CC(=O)N[C@H]1CC[C@@H]1CN>>C=C([O-])[NH2+][C@H]1CC[C@@H]1CN  76.5 ± 0.7
CC(=O)c1ocnc1O>>CC(=O)c1oc[nH+]c1[O-]  55.8 ± 0.6
CS(=O)(=O)C1CCC1>>C=S(=O)(O)C1CCC1  62.5 ± 0.6
C[C@H]1CCOC(=O)[C@@H]1C=O>>CC1CCOC(O)=C1C=O  57.1 ± 0.4
O=C[C@H]1CC[C@@H]1[N+](=O)[O-]>>O=CC1CC/C1=[N+](/[O-])O  68.7 ± 0.6
CC#C/C(C)=C/Br>>C=C(C#CC)CBr  88.0 ± 0.5
CC1=C=C(S)CC(N)C1>>CC1=CC(=S)CC(N)C1  22.0 ± 0.6
C=C(NC)/C(Br)=C/CC>>CC/C=C(Br)/C(C)=N\C  61.8 ± 0.6